Isomers, calculated energies in eV (electronic energies, gas phase; best shapes found; machine-learned potential, ±0.03 eV)

CC1(C=O)NCCON1  0.00
CC(C=O)(NO)N1CC1  1.11
C[C@@]1(N2CC2)NO[C@@H]1O  1.29
C[C-](NOC=O)[NH+]1CC1  3.30

O=CCNC(O)O  0.00
O=CNCCOO  2.17
OC1NCCOO1  2.47
NCCOOC=O  2.48
O[C]NCCOO  3.86

C=N/C=N/N=C\C  0.00
C=N/C=N\N=C/C  0.09
C=C/N=N/CN=C  0.57
C/C=N\N1C=NC1  0.61
C=C[N-]N1C=[NH+]C1  1.79

C=NCNC(O)COCF  0.00
CN1CNC(COCF)O1  0.97
CN(O)C/N=C/COCF  1.37
CN(O)CN/C=C\OCF  1.43

C/C=C(/N)C(O)NC  0.00
CCC(=N)C(C)NO  1.13
C/C=C(/N)C(C)NO  1.37
CCC(=[NH2+])C(C)N[O-]  2.59

NCC1COC(ON)=C1Br  0.00
COC(Br)(C#CCN)ON  1.30
COC1(ON)C(Br)=C1CN  1.83

CCC(=O)/C(C)=C(/N)C=S  0.00
CC/C(=C\C(=N)C=S)OC  1.05
CC/C(=C/C(=N)C=S)OC  1.19
CCC(=C=C(N)C=S)OC  1.57
CCC(=C=C([NH3+])[C-]=S)OC  4.23

C=C(OC(C)(C)F)/C(Cl)=N/O  0.00
C=C(/C(Cl)=N/O)C(C)(F)OC  0.39
C=C(/C(Cl)=N/O)C(C)(C)OF  3.44
C/C(=C(\Cl)N=O)C(C)(C)OF  3.95

COC/C(=N\O)C(C)=S  0.00
COCC(=C=S)N(C)O  1.18
COCC1=C(S)ON1C  1.22

NSC(O)C=O  0.00
NS/C(O)=C\O  0.34
O[C@@H]1NS[C@@H]1O  0.48